Computed activation energies (gas phase, no zero-point energy; closed-shell steps only; machine-learned potential)

CC(=O)/N=C(\CCl)OCO
- C=O.CC(=O)NC(=O)CCl: barrier 18 ± 1 kcal/mol
- C/C(O)=N/C(=C\Cl)OCO: barrier 37 ± 1 kcal/mol
- CC(=O)N(CO)C(=O)CCl: barrier 48 ± 1 kcal/mol
- C=O.CC(=O)/N=C(/O)CCl: barrier 57 ± 1 kcal/mol
- C=C(O)/N=C(\CCl)OCO: barrier 74 ± 1 kcal/mol
- C.O=C=N/C(=C/Cl)OCO: barrier 79 ± 1 kcal/mol
CC1(CCl)COC1=O
- C=C(C)CCl.O=C=O: barrier 42 ± 1 kcal/mol
- C=O.CC(=C=O)CCl: barrier 62 ± 1 kcal/mol
- C=C(C)COC(=O)Cl: barrier 65 ± 1 kcal/mol
- CC1(Cl)COC(=O)C1: barrier 67 ± 1 kcal/mol
- CC1(CCl)CO1.[C-]#[O+]: barrier 89 ± 1 kcal/mol
C[C@H]1NCO[C@@]1(N)C#CCl
- CC(NC=O)C(N)=C=CCl: barrier 45 ± 1 kcal/mol
- CC1NCOC(Cl)=C=C1N: barrier 49 ± 1 kcal/mol
- C=N[C@H](C)[C@@](N)(O)C#CCl: barrier 52 ± 1 kcal/mol
- CC(NCO)C(=N)C#CCl: barrier 53 ± 1 kcal/mol
- C#CCl.CC1NCOC1=N: barrier 59 ± 1 kcal/mol
N=C1CN1O
- C=NO.[C-]#[NH+]: barrier 26 ± 1 kcal/mol
- O/N=C1/CN1: barrier 31 ± 2 kcal/mol
- N=C1C=N1.O: barrier 59 ± 1 kcal/mol
- CN(O)C#N: barrier 79 ± 1 kcal/mol
C=C(CN/C=N/N)[SiH](C)C
- C=C(CN/[C-]=N/[NH3+])[SiH](C)C: barrier 52 ± 1 kcal/mol
- C[Si](C)=C1CNC(NN)C1: barrier 60 ± 1 kcal/mol
- C[SiH](C)C1(C)CN=CN1N: barrier 65 ± 1 kcal/mol
- C[SiH](C)C1(C)CN/C1=N/N: barrier 72 ± 2 kcal/mol
CCC(F)C(C)(C)S
- CCC(S)C(C)(C)F: barrier 58 ± 1 kcal/mol
- C=C(C)C(F)CC.S: barrier 70 ± 1 kcal/mol
- CC(C)=S.CCCF: barrier 87 ± 2 kcal/mol
- C.CCC(F)C(C)=S: barrier 89 ± 2 kcal/mol
- CC[C@H](F)[C@H](C)CS: barrier 93 ± 1 kcal/mol
C=C(P)[C@H]1CNCC[C@@]1(C)N
- CC(=N)CCNC/C=C(\C)P: barrier 50 ± 1 kcal/mol
- C=C(N)CCNC/C=C(\C)P: barrier 67 ± 1 kcal/mol
- C=C(P)[C-]1C[NH2+]CCC1(C)N: barrier 70 ± 1 kcal/mol
- C.C=C(P)C1CNCCC1=N: barrier 93 ± 2 kcal/mol
- C=C(P)CCNCCC(C)=N: barrier 94 ± 1 kcal/mol
- N[C@]12CCNC[C@@H]1[C@H](P)CC2: barrier 110 ± 1 kcal/mol
- C=NCC(C(=C)P)C(C)(C)N: barrier 110 ± 1 kcal/mol
CSC(O)(O)C(C)(C)C
- CC(C)(C)C(=O)O.CS: barrier 33 ± 1 kcal/mol
- CSC(=O)C(C)(C)C.O: barrier 38 ± 1 kcal/mol
- CC(C)(C)C(O)=S.CO: barrier 76 ± 1 kcal/mol
- CC(C)C.CSC(=O)O: barrier 81 ± 1 kcal/mol
- CC(C)(C)C(C)(O)SO: barrier 82 ± 1 kcal/mol
- CSC(C)(O)C(C)(C)O: barrier 101 ± 1 kcal/mol